Hydrogen shift, calculated barrier and reaction energy (gas phase, electronic energies; closed-shell steps only; machine-learned potential, ±0.5 kcal/mol)

(barrier, reaction energy; kcal/mol)
C#CC1(F)C=CSC1 | C#CC1(F)[CH-][S+]=CC1 | 62.3 | 34.9
FC1=NOCN1 | FC1=N[OH+]C[N-]1 | 62.1 | 35.7
CC12CBSN1N=CN2 | CC12CBS[NH+]1N=C[N-]2 | 61.7 | 38.6
COC1=NC[OH+][BH2-]1 | C/[O+]=C1/[BH2-]OCN1 | 46.9 | -6.7
CC1CON=C1F | CC1=C(F)[N-][OH+]C1 | 71.9 | 59.7
O=N[C@]12CC[C@H]1CNN2 | O=N[C@]12CC[C@H]1[CH-]N[NH2+]2 | 83.5 | 71.8